Calculated reaction energies (electronic energies, gas phase; products apart, ions in contact; closed-shell steps only)

# O=C=NN1CNOC1CBr
- C=[NH+][O-].O=C=N/N=C/CBr: reaction energy 21.1 ± 0.8 kcal/mol  (retro-[3+2] cycloaddition)
- BrCC1N=CNO1.N#CO: reaction energy 0.1 ± 0.7 kcal/mol
- BrCC1=NCNO1.N#CO: reaction energy -3.5 ± 0.7 kcal/mol
- O=C=NN([C]CBr)CNO: reaction energy 38.9 ± 0.7 kcal/mol
- BrCC1=NCNO1.N=C=O: reaction energy -28.1 ± 0.7 kcal/mol  (loss of isocyanic acid)
- BrCC1N=CNO1.N=C=O: reaction energy -24.5 ± 0.7 kcal/mol  (loss of isocyanic acid)
- O=C/N=N/CNO/C=C/Br: reaction energy 27.8 ± 0.7 kcal/mol
- O=C=NN(/C=C/Br)CNO: reaction energy 13.2 ± 0.7 kcal/mol

# N#CC1(N)C=CC1=O
- N#C/C(N)=C\C=C=O: reaction energy -9.8 ± 0.6 kcal/mol  (ring opening)
- N#C/C(N)=C/C=C=O: reaction energy -10.5 ± 0.6 kcal/mol  (ring opening)
- N#C[C@]12N[C@H]1CC2=O: reaction energy 11.0 ± 0.6 kcal/mol

# C=C(F)C(CC)NC
- C=N.CC/C=C(/C)F: reaction energy 14.6 ± 0.6 kcal/mol
- C=C.CN/C=C(\C)F: reaction energy 26.5 ± 0.6 kcal/mol  (loss of ethylene)
- C=C(F)/C=C/C.CN: reaction energy 15.4 ± 0.6 kcal/mol  (loss of methylamine)
- C=C(NC)C(F)CC: reaction energy -6.6 ± 0.6 kcal/mol
- C=C=C(CC)NC.F: reaction energy 23.3 ± 0.6 kcal/mol  (loss of hydrogen fluoride)
- C=CF.CC/C=N\C: reaction energy 24.2 ± 0.6 kcal/mol

# C=C(O)[C@H](OC)[C@@](N)(O)CS
- C=C(O)C(OC)C(=O)CS.N: reaction energy 15.9 ± 0.8 kcal/mol  (loss of ammonia)
- C=C(O)C(OC)C(=N)CS.O: reaction energy 17.7 ± 0.8 kcal/mol  (loss of water)
- CO[C@@H](C(C)=O)[C@@](N)(O)CS: reaction energy -8.6 ± 0.8 kcal/mol  ([1,3] hydrogen shift)
- C#C[C@H](OC)[C@@](N)(O)CS.O: reaction energy 35.8 ± 0.8 kcal/mol  (loss of water)

# CCCC(Cl)(CF)N=C=O
- CCC/C(CF)=N/C(=O)Cl: reaction energy 8.9 ± 0.7 kcal/mol  ([1,3] shift of a group)
- CC/C=C(/Cl)CF.N#CO: reaction energy 44.4 ± 0.7 kcal/mol
- C=CC.O=C/N=C(\Cl)CF: reaction energy 42.5 ± 0.7 kcal/mol  (loss of propene)
- CCC/C(Cl)=C/F.N=C=O: reaction energy 18.6 ± 0.7 kcal/mol  (loss of isocyanic acid)
- CCC/C(Cl)=C\F.N=C=O: reaction energy 18.8 ± 0.7 kcal/mol  (loss of isocyanic acid)
- O=C1CCCC(Cl)(CF)N1: reaction energy -15.9 ± 0.7 kcal/mol
- CCCC(=O)/N=C(/Cl)CF: reaction energy 11.7 ± 0.7 kcal/mol  ([1,3] shift of a group)

# ClC1=C2C[C@H]2[C@H](Br)O1
- O=C(Cl)[C@]12C[C@H]1[C@@H]2Br: reaction energy -31.2 ± 0.6 kcal/mol  ([1,3] shift of a group)
- C=C1C=C[O+]=C1Cl.[Br-]: reaction energy -7.7 ± 2.1 kcal/mol  (loss of bromide)
- Br.ClC1=C2CC2=CO1: reaction energy 23.2 ± 0.6 kcal/mol  (loss of hydrogen bromide)